Calculated relative energies of isomers, kcal/mol (electronic energies, gas phase; best shapes found; machine-learned potential, ±0.7 kcal/mol)

C=C(C)c1cc(SC)[nH]n1 < C=CCc1cc(SC)[nH]n1 < CSc1cc(C2CC2)n[nH]1 < CC/C=C1/C=C(SC)N=N1 < C=C/C=C1/C=C(SC)NN1 < C[SH+]c1cc(C2CC2)[n-]n1
0.0, 6.3, 10.2, 23.3, 30.5, 60.7

CC(C)C1(N)CCCO1 < CCCOC(=N)C(C)C < CC(C)C(=N)CCCO < C=CCC(N)(O)C(C)C < CC(C)/C(N)=C\CCO
0.0, 2.9, 7.7, 10.2, 13.9

CN(C)c1cc(C#N)[nH]n1 < CN(C)c1cc(C#N)n[nH]1 < C[NH+](C)c1c[c-](C#N)nn1 < CN(C)C1C=C(C#N)N=N1
0.0, 1.1, 27.7, 33.4

C/C=C(/N)NC < C/C=C(/[NH-])[NH2+]C < C/C=C(/[NH3+])[N-]C
0.0, 40.3, 44.2

C=Cc1cc[nH]n1 < C=Cc1ccn[nH]1 < C=CC1=CCN=N1 < C=CC1=N[NH2+][C-]=C1
0.0, 0.6, 26.0, 69.4

C#CCc1cc(C(C)=O)n[nH]1 < C#CCc1cc(CC=O)n[nH]1 < C#CCc1cc(C2CO2)n[nH]1
0.0, 8.7, 31.1

C#CSC(=C=O)C(C)N < CC(N)C#COC=C=S < CC(N)=C=C=[O+]/C=C/[S-]
0.0, 36.1, 42.8

CC1C(=N)NC=CN1C < CC1=C(N)NC=CN1C < C=C1N(C)C[C@H]2N[C@@]12N < CC1=C(N)[N-]C=C[NH+]1C < CC1=C([NH-])[NH2+]C=CN1C < CC1=C([NH3+])[N-]C=CN1C
0.0, 12.0, 20.6, 34.9, 50.6, 55.8

COSC1=NN=CCN1C < C=CN/N=C(\N=C)SOC < C=C=N/N=C(\NC)SOC < C=C/N=N\C(=N/C)SOC
0.0, 12.7, 19.3, 25.2

C[C@]1(O)COC(=O)[C@H]1C(=O)F < CC1(O)COC(O)=C1C(=O)F < CC(O)(CO)C(=C=O)C(=O)F
0.0, 4.4, 20.0